Calculated start, saddle point and product (gas phase, no zero-point energy; from a machine-learned potential, ±0.6 kcal/mol)

C=C1C[C@@H]2CC[C@@]1(C(=O)F)N2 → C=C(C)C1(C(=O)F)CCC=N1

Reactant (Å):
C 0.19 0.61 -2.28
C 0.32 0.43 -0.97
C 1.60 0.40 -0.16
C 1.05 0.09 1.25
C 0.55 -1.36 1.27
C -0.76 -1.28 0.45
C -0.78 0.22 0.07
C -2.10 0.79 -0.32
O -2.61 1.79 0.04
F -2.70 0.00 -1.25
N -0.23 0.81 1.29
H -0.78 0.61 -2.76
H 1.05 0.76 -2.91
H 2.32 -0.34 -0.52
H 2.09 1.38 -0.17
H 1.71 0.36 2.07
H 0.34 -1.67 2.29
H 1.27 -2.05 0.84
H -1.63 -1.51 1.06
H -0.77 -1.91 -0.43
H -0.11 1.81 1.17

Transition state (Å), 68 kcal/mol above it:
C 0.30 1.74 -1.46
C 0.37 0.35 -1.19
C 1.37 -0.51 -1.51
C 0.63 0.36 1.79
C 0.56 -1.13 1.71
C -0.50 -1.35 0.61
C -0.62 0.01 -0.08
C -2.04 0.31 -0.49
O -2.74 1.19 -0.16
F -2.47 -0.64 -1.35
N -0.19 0.98 0.97
H -0.66 2.24 -1.45
H 1.07 2.21 -2.06
H 1.39 -1.53 -1.16
H 2.17 -0.19 -2.16
H 1.22 0.92 2.49
H 0.25 -1.56 2.66
H 1.52 -1.56 1.45
H -1.46 -1.62 1.07
H -0.24 -2.13 -0.09
H 0.11 1.87 0.42

Product (Å), at +6 kcal/mol:
C 0.33 1.76 -1.61
C 0.42 0.37 -1.05
C 1.31 -0.52 -1.49
C 0.44 0.26 2.11
C 0.50 -1.22 1.85
C -0.49 -1.34 0.69
C -0.53 0.09 0.11
C -1.94 0.42 -0.29
O -2.73 1.13 0.23
F -2.28 -0.29 -1.40
N -0.12 0.98 1.22
H -0.66 1.93 -2.06
H 1.08 1.91 -2.39
H 1.38 -1.52 -1.09
H 1.99 -0.26 -2.28
H 0.86 0.73 2.99
H 0.23 -1.81 2.72
H 1.52 -1.49 1.56
H -1.48 -1.59 1.09
H -0.24 -2.10 -0.05
H 0.46 2.50 -0.83

Changing bonds at start, saddle and product (Å; atoms numbered as listed): C3–C4 1.54, 3.49, 3.79; N11–H21 1.02, 1.08, 2.62; C1–H21 3.67, 1.89, 1.09


CO[C@]1(C)CCCC[C@@H]1O → C=C1CCCCC1O.CO (loss of methanol)

Reactant (Å):
C -0.94 2.66 -0.75
O -0.04 1.96 0.07
C 0.14 0.56 -0.23
C 0.72 0.40 -1.62
C -1.19 -0.21 -0.06
C -1.04 -1.55 0.67
C 0.28 -2.23 0.32
C 1.47 -1.37 0.75
C 1.16 0.12 0.82
O 0.67 0.40 2.12
H -1.04 3.65 -0.33
H -1.93 2.19 -0.78
H -0.57 2.75 -1.78
H 1.65 0.97 -1.71
H 0.03 0.74 -2.39
H 0.94 -0.65 -1.83
H -1.88 0.41 0.50
H -1.63 -0.38 -1.04
H -1.06 -1.38 1.75
H -1.88 -2.20 0.42
H 0.31 -2.42 -0.76
H 0.34 -3.21 0.80
H 1.81 -1.65 1.75
H 2.32 -1.54 0.08
H 2.07 0.70 0.64
H 0.34 1.31 2.08

Transition state (Å), 64 kcal/mol above it:
C -0.94 2.87 -0.14
O 0.28 2.21 -0.01
C 0.35 0.19 -0.48
C 0.99 0.54 -1.69
C -1.08 -0.26 -0.42
C -1.18 -1.58 0.37
C 0.10 -2.41 0.19
C 1.31 -1.68 0.79
C 1.19 -0.15 0.72
O 0.58 0.31 1.91
H -0.80 3.96 -0.09
H -1.63 2.59 0.66
H -1.43 2.65 -1.10
H 0.78 1.72 -1.18
H 0.45 0.38 -2.61
H 2.07 0.41 -1.74
H -1.70 0.49 0.06
H -1.44 -0.39 -1.44
H -1.32 -1.36 1.43
H -2.05 -2.14 0.02
H 0.26 -2.58 -0.88
H -0.01 -3.39 0.65
H 1.41 -1.92 1.85
H 2.22 -2.00 0.29
H 2.18 0.30 0.60
H 0.43 1.25 1.73

Product (Å), at +12 kcal/mol:
C -0.91 3.40 0.33
O 0.39 2.81 0.37
C 0.41 -0.10 -0.76
C 0.96 0.42 -1.86
C -1.03 -0.54 -0.67
C -1.18 -1.77 0.23
C 0.07 -2.63 0.16
C 1.28 -1.88 0.74
C 1.22 -0.37 0.48
O 0.60 0.24 1.61
H -0.82 4.47 0.45
H -1.52 3.00 1.15
H -1.42 3.19 -0.61
H 0.51 2.29 -0.43
H 0.39 0.55 -2.77
H 2.00 0.71 -1.88
H -1.64 0.28 -0.28
H -1.39 -0.75 -1.68
H -1.33 -1.45 1.26
H -2.06 -2.34 -0.07
H 0.27 -2.87 -0.89
H -0.07 -3.57 0.68
H 1.32 -2.00 1.82
H 2.20 -2.28 0.33
H 2.23 0.03 0.35
H 0.55 1.19 1.43

Bond lengths, start to saddle to product (Å; atoms in order): O2–C3 1.44, 2.07, 3.12; C4–H14 1.09, 1.30, 2.39; O2–H14 2.64, 1.36, 0.96